[1,5] hydrogen shift: 6 computed examples (gas phase, no zero-point energy; closed-shell steps only; from a machine-learned potential)

reaction energy in kJ/mol
- C=C=C/C(=C/O)C(C)=O → C=C=C/C(C=O)=C(\C)O: 1 ± 2
- CC1=NC(C(F)=S)=CB1 → CC1=BCC(C(F)=S)=N1: 117 ± 3
- C=C/C(N)=C(/C#N)CC(C)S → C=CC(=N)C(=C=N)CC(C)S: 111 ± 3
- C=C1C=CC(N)SC1 → CC1=CC=C(N)SC1: -35 ± 2
- NC1=NC(=S)C(=O)CC1 → N=C1CCC(=O)C(S)=N1: 12 ± 3
- CC1=C(CF)C(=N)N(C)C1 → C=C1CN(C)C(N)=C1CF: 44 ± 3